Loss of methanol, calculated reaction energy (gas phase, no zero-point energy; products apart; closed-shell steps only; ±3 kJ/mol)

reaction energy in kJ/mol
CO[C@H](N)[C@H](SC)C(C)=S → CO.CSC(C=N)C(C)=S: 78
C=C(O)C(C)(NNC=N)OC → C=C(O)C(=C)NNC=N.CO: 74
C=C[C@](C)(Br)[C@@H](C)OC → C=CC(C)(Br)C=C.CO: 79
COC/C(C)=C/CF → C=C(C)/C=C\F.CO: 51
CO[C@H](C)C1=C[C@H](C)SC1 → C=CC1=CC(C)SC1.CO: 66
CO[C@H](C)[C@H](S)[SiH2]O → C/C=C(/S)[SiH2]O.CO: 74